Isomers, calculated energies in eV (electronic energies, gas phase; best shapes found; machine-learned potential, ±0.02 eV)

CN1CCC/C1=N/O < CN1CCC=C1NO < C[NH+]1CCC=C1[N-]O
0.00, 0.77, 2.06